Loss of acetaldehyde, calculated barrier and reaction energy (electronic energies, gas phase; products apart; closed-shell steps only)

barrier, reaction energy in kcal/mol
CC[C@@H](C)O[C@H](C)Cl>>CC=O.CCC(C)Cl  62.1 ± 0.6  9.0 ± 0.6
C[C@@H](O)O[C@H](N)S>>CC=O.NC(O)S  47.2 ± 0.5  12.4 ± 0.5
CCOCCCC(=O)SC>>CC=O.CCCC(=O)SC  89.3 ± 2.1  3.0 ± 0.7
CC(O)C1(C)CC=CC1>>CC1CC=CC1.CC=O  88.5 ± 0.4  15.2 ± 0.4
C=NCC(=C)CC(C)O>>C=NCC(=C)C.CC=O  44.8 ± 0.6  13.3 ± 0.6
CC(O)C(=C=S)CCO>>CC=O.OCCC#CS  38.4 ± 0.6  28.3 ± 0.6
C[C@@H](O)OCC[C@@](C)(F)Br>>CC(F)(Br)CCO.CC=O  47.1 ± 0.7  13.6 ± 0.7
CCCC(C)(C)C(=S)OCC>>CC=O.CCCC(C)(C)[C]S  87.5 ± 0.8  69.7 ± 0.8
CC(O)OCOC(=S)N=C=O>>CC=O.O=C=NC(=S)OCO  49.6 ± 0.8  10.8 ± 0.8
C=C(S)[C@@](O)(N=O)[C@H](C)O>>C=C(S)/C(O)=N/O.CC=O  21.0 ± 0.7  -9.8 ± 0.7
CC(C)N(C#N)C(C)O>>CC(C)N=C=N.CC=O  39.8 ± 0.6  17.8 ± 0.6
CC(C)N(C#N)C(C)O>>CC(C)NC#N.CC=O  48.5 ± 0.6  13.4 ± 0.6